Computed barriers and reaction energies (gas phase, no zero-point energy; reactants and products apart; closed-shell steps only)

reactant: C=C1[NH:1]CC(C)[PH:2]1
product: C=C1[NH2+:1]CC(C)[P-:2]1
bonds: broken P2–H3; formed N1–H3
reaction energy: 37.5 ± 0.5 kcal/mol
barrier: 55.8 ± 0.5 kcal/mol

reactant: CC1CNC(=[CH2:1])[PH:2]1
product: CC1CNC([CH3:1])=[P:2]1
bonds: broken P2–H3; formed C1–H3
reaction energy: -8.3 ± 0.5 kcal/mol
barrier: 60.8 ± 0.5 kcal/mol

reactant: CC1C[NH:2]C(=[CH2:1])P1
product: CC1C[N:2]=C([CH3:1])P1
bonds: broken N2–H3; formed C1–H3
reaction energy: -7.3 ± 0.5 kcal/mol
barrier: 61.9 ± 0.5 kcal/mol

reactant: C1NC(=[CH2:1])[PH:4][CH:2]1[CH3:3]
product: C(NC([CH3:1])=[PH:4])[CH:2]=[CH2:3]
bonds: broken C2–P4, C3–H5; formed C1–H5
reaction energy: 15.4 ± 0.5 kcal/mol
barrier: 64.2 ± 0.5 kcal/mol

reactant: C=C1P[CH:3](C)[CH2:2][NH:1]1
product: C=C(P[CH2:3]C)[N:1]=[CH2:2]
bonds: broken N1–H4, C2–C3; formed C3–H4
reaction energy: 18.2 ± 0.5 kcal/mol
barrier: 104.5 ± 0.5 kcal/mol


reactant: CO/[CH:2]=C/C=C\C=[CH:1]/C=O
product: CO[C@H:2]1C=CC=C[C@@H:1]1C=O
bonds: formed C1–C2
reaction energy: -9.2 ± 0.4 kcal/mol
barrier: 27.0 ± 0.4 kcal/mol

reactant: CO/C=C/[CH:1]=C\C=C/[CH:2]=O
product: CO/C=C/[CH2:1]/C=C\C=[C:2]=O
bonds: broken C2–H3; formed C1–H3
reaction energy: 8.3 ± 0.4 kcal/mol
barrier: 43.8 ± 0.4 kcal/mol

reactant: CO/[CH:2]=C/C=C\C=[CH:1]/C=O
product: CO[C@@H:2]1C=CC=C[C@@H:1]1C=O
bonds: formed C1–C2
reaction energy: -9.4 ± 0.4 kcal/mol
barrier: 48.7 ± 2.1 kcal/mol

reactant: CO/C=[CH:2]/C=C\C=[CH:1]/C=O
product: COC=[C:2]=C/C=C\[CH2:1]C=O
bonds: broken C2–H3; formed C1–H3
reaction energy: 21.9 ± 0.4 kcal/mol
barrier: 49.0 ± 0.4 kcal/mol


reactant: CO/[CH:1]=C(\N)[CH:2](C)[CH2:3][OH:4]
product: CO[CH2:1]/C(N)=[CH:2]/C.[CH2:3]=[O:4]
bonds: broken C2–C3, O4–H5; formed C1–H5
reaction energy: 21.9 ± 0.6 kcal/mol
barrier: 37.9 ± 0.6 kcal/mol

reactant: CO/[CH:1]=[C:2](\N)C(C)C[OH:3]
product: CO[C@H:1]1[C@H:2](N)[C@H](C)C[O:3]1
bonds: broken O3–H4; formed C1–O3, C2–H4
reaction energy: -8.4 ± 0.6 kcal/mol
barrier: 72.2 ± 0.7 kcal/mol

reactant: CO/[CH:1]=[C:2](\N)C(C)C[OH:3]
product: CO[C@@H:1]1[C@@H:2](N)[C@H](C)C[O:3]1
bonds: broken O3–H4; formed C1–O3, C2–H4
reaction energy: -10.3 ± 0.6 kcal/mol
barrier: 72.6 ± 0.7 kcal/mol

reactant: CO/C=C(\N)[CH:1](C)[CH2:2][OH:3]
product: CO/C=C(\N)[C:1](C)=[CH2:2].[OH2:3]
bonds: broken C1–H4, C2–O3; formed O3–H4
reaction energy: 8.8 ± 0.6 kcal/mol
barrier: 74.0 ± 0.6 kcal/mol

reactant: CO/[CH:1]=C(/C(C)CO)[NH2:2]
product: CO[CH2:1]C(C(C)CO)=[NH:2]
bonds: broken N2–H3; formed C1–H3
reaction energy: -2.9 ± 0.6 kcal/mol
barrier: 82.6 ± 0.6 kcal/mol

reactant: CO/C=C(\N)[CH:1](C)[CH2:2][OH:3]
product: CO/C=C(\N)[CH2:1]C.[CH2:2]=[O:3]
bonds: broken C1–C2, O3–H4; formed C1–H4
reaction energy: 21.4 ± 0.6 kcal/mol
barrier: 93.2 ± 0.6 kcal/mol


reactant: C/N=N\C#[C:1]Cl.NC(NO)[CH:3]=[CH2:2]
product: C/N=N/[C][C@@:1]1(Cl)[CH2:2][C@@H:3]1[C@H](N)NO
bonds: formed C1–C2, C1–C3
reaction energy: -32.6 ± 0.8 kcal/mol
barrier: 23.1 ± 0.8 kcal/mol

reactant: C/[N:1]=N\C#[C:2]Cl.NC(NO)[CH:4]=[CH2:3]
product: C[N:1]1N=C=[C:2](Cl)[C@H:4]([C@H](N)NO)[CH2:3]1
bonds: formed N1–C3, C2–C4
reaction energy: -30.3 ± 0.8 kcal/mol
barrier: 30.8 ± 0.8 kcal/mol